Lowest calculated barriers found (gas phase, electronic energies; reactants and products apart; closed-shell steps only; machine-learned potential)

From C=NCC1CCC(C)=C1C

| product | reaction energy (kcal/mol) | barrier (kcal/mol) |
|---|---|---|
| C=C1[C@H]2CC[C@]1(C)CNC2 | -9.9 ± 0.7 | 45.2 ± 0.7 |

* * *

From CC1(C#CC=O)NS1

| product | reaction energy (kcal/mol) | barrier (kcal/mol) |
|---|---|---|
| C/C(C#CC=O)=[NH+]\[S-] | -9.1 ± 0.6 | 27.4 ± 2.1 |
| CC(=C=C=C[O-])[S+]=N | 4.4 ± 0.6 | 41.5 ± 0.6 |

* * *

From CN/C(C)=C(/Cl)C(C)O

| product | reaction energy (kcal/mol) | barrier (kcal/mol) |
|---|---|---|
| C/N=C(\C)[C@H](Cl)[C@H](C)O | -6.6 ± 0.6 | 52.9 ± 0.6 |
| C.CN/C(C)=C(/Cl)C=O | 0.9 ± 0.6 | 81.9 ± 0.6 |

* * *

From O=C1C=C(Cc2ccccc2)C(=O)O1.O=[O+][O-]

| product | reaction energy (kcal/mol) | barrier (kcal/mol) |
|---|---|---|
| O=C1C=C(C[C@]23C=CC=C[C@H]2OOO3)C(=O)O1 | -23.2 ± 0.7 | 13.0 ± 0.7 |

* * *

From CC#CC(C)F.CC1(S)NN1

| product | reaction energy (kcal/mol) | barrier (kcal/mol) |
|---|---|---|
| C/C(=C\C(C)F)SC1(C)NN1 | -35.5 ± 0.8 | 48.5 ± 0.8 |

* * *

From C=NC1=CC(N(C)CCCl)O1

| product | reaction energy (kcal/mol) | barrier (kcal/mol) |
|---|---|---|
| C=NC(=O)/C=C/N(C)CCCl | -32.0 ± 0.8 | 3.5 ± 0.8 |
| C=NC1C=CO1.C=NCCCl | 27.2 ± 0.8 | 70.3 ± 0.8 |